Loss of acetaldehyde: 12 computed examples (gas phase, electronic energies; products apart; closed-shell steps only; machine-learned potential)

barrier, reaction energy in kcal/mol
- C/N=N/CC(C)O → C=NNC.CC=O: 35.1 ± 0.5, 17.9 ± 0.5
- C=COC(C)[SiH3] → C=C[SiH3].CC=O: 42.9 ± 0.5, 3.4 ± 0.4
- CC1OCOO1 → CC=O.O=CO: 44.0 ± 0.2, -62.7 ± 0.2
- C[C@H]1[C@@H](O[C@H](C)O)N1C → CC=O.C[C@H]1[C@@H](O)N1C: 48.2 ± 0.6, 14.0 ± 0.6
- C[C@H](O)[C@@]1(Cl)CC=C1S → CC=O.SC1=C(Cl)CC1: 48.4 ± 0.6, 16.1 ± 0.6
- C=CSNSC(C)O → C=CSNS.CC=O: 55.4 ± 0.6, 17.8 ± 0.6
- CCOC(C)(C=O)SC → CC=O.CS/C(C)=C\O: 55.8 ± 0.6, 9.1 ± 0.6
- CCOC(C)(C=O)SC → CC=O.CS/C(C)=C/O: 57.3 ± 0.6, 12.9 ± 0.6
- C[C@H](O)[C@@](F)(Cl)/C=C\F → CC=O.FC/C=C(/F)Cl: 59.1 ± 0.6, 18.1 ± 0.6
- CCC(CN)C(C)=O → CC/C=C/N.CC=O: 67.0 ± 0.6, 25.8 ± 0.6
- CCOC(=O)C(=S)OCC → CC=O.CCOC(=O)C=S: 70.8 ± 0.7, 20.1 ± 0.7
- CCOC(=O)C(=S)OCC → CC=O.CCOC(O)=C=S: 90.4 ± 0.8, 55.2 ± 0.7